[1,5] hydrogen shift, calculated barrier and reaction energy (electronic energies, gas phase; closed-shell steps only)

barrier, reaction energy in kcal/mol
- [BH3-]/[NH+]=C(/C)C#C → BNC(C)=C=C: 18.1 ± 0.4, -33.6 ± 0.4
- CC#CC(O)/C=C\C(=O)B(O)O → CC#C/C(O)=C\C=C(/O)B(O)O: 26.8 ± 0.8, -10.2 ± 0.8
- Cc1ccc(C(O)/C=C\C=O)cc1 → Cc1ccc(/C(O)=C\C=C/O)cc1: 33.2 ± 0.6, -1.0 ± 0.5
- C=CN1CC=C1N → C/C=[N+]1/CC=C1[NH-]: 39.9 ± 0.5, +19.1 ± 0.5
- C#C/C(CC)=C(/F)CC → C=C=C(CC)/C(F)=C\C: 55.3 ± 0.6, +2.3 ± 0.6
- NCC(=O)/C=C/C(O)CO → NC/C(O)=C/C=C(/O)CO: 67.2 ± 0.7, +2.5 ± 0.7
- COC(=O)C(O)/C=C/C(=O)Cl → COC(=O)/C(O)=C\C=C(/O)Cl: 74.7 ± 0.8, +11.2 ± 0.8
- C=NC1=NC1C#N → C/N=C1N=C/1C#N: 80.1 ± 0.7, +12.0 ± 0.5
- NCC(=O)/C=C/C(O)C=O → NC/C(O)=C\C=C(/O)C=O: 84.9 ± 0.7, -2.7 ± 0.7
- O=C/C=C/C(O)O → O/C=C/C=C(O)O: 94.5 ± 0.3, +3.7 ± 0.3